Calculated reactions, lowest barriers found (electronic energies, gas phase; closed-shell steps only; from a machine-learned potential, ±0.6 kcal/mol)

Start: CC1=C(F)C(N)N=C1
  CC1=CN=C(N)C1F   ΔE = -7 kcal/mol, Ea = 33 kcal/mol  ([1,5] hydrogen shift)
  Cc1c[nH]c(N)c1F   ΔE = -12 kcal/mol, Ea = 37 kcal/mol  ([1,5] hydrogen shift)
  CC1=CN=CC1(N)F   ΔE = 0 kcal/mol, Ea = 45 kcal/mol  ([1,5] shift of a group)
  C/C(C=N)=C(\F)C=N   ΔE = 12 kcal/mol, Ea = 60 kcal/mol
  Cc1cn(N)cc1F   ΔE = 12 kcal/mol, Ea = 70 kcal/mol  ([1,5] shift of a group)
Start: CC=C=C1/C(=N\S)[C@@H](C)[C@H]1F
  C[C@@H]1SN=C2C1=C[C@H](F)[C@@H]2C   ΔE = -52 kcal/mol, Ea = 59 kcal/mol
  C[C@@H]1C2=NS[C@@H](C)C=C2[C@@H]1F   ΔE = -27 kcal/mol, Ea = 64 kcal/mol